Isomers, calculated energies in kcal/mol (gas phase, no zero-point energy; best shapes found; machine-learned potential, ±0.5 kcal/mol)

| isomer | energy |
|---|---|
| CCCCC(N)=S | 0.0 |
| CCCCC(=N)S | 11.0 |
| CCC/C=C(/N)S | 16.6 |
| CCC/C=C(/[NH3+])[S-] | 36.1 |